Computed reactions, easiest found (gas phase, electronic energies; reactants and products apart; from a machine-learned potential)

Start: CC1=C(F)N(C)SC=C1

| product | reaction energy (kcal/mol) | barrier (kcal/mol) |
|---|---|---|
| C/N=C(F)/C(C)=C\C=S | -1.6 ± 0.7 | 23.6 ± 0.7 |
| C/N=C(F)\C(C)=C/C=S | 0.9 ± 0.6 | 30.8 ± 0.7 |
| C=N/C(F)=C(/C)CC=S | 7.3 ± 0.6 | 63.4 ± 0.6 |


Start: OC[C@@]1(O)O[C@@H]2C[C@@H]21

| product | reaction energy (kcal/mol) | barrier (kcal/mol) |
|---|---|---|
| O=CC/C=C(\O)CO | -25.1 ± 0.3 | 32.8 ± 0.3 |
| O=C(CO)[C@H]1C[C@H]1O | -21.8 ± 0.3 | 45.2 ± 0.3 |


Start: C[C@@]1(O)N[C@@H](Cl)[C@@]1(C)Cl

| product | reaction energy (kcal/mol) | barrier (kcal/mol) |
|---|---|---|
| C[C@@]1(Cl)C=N[C@@]1(C)O.Cl | 17.1 ± 0.6 | 29.4 ± 0.7 |
| CC(=O)[C@](C)(Cl)[C@@H](N)Cl | -16.9 ± 0.6 | 41.0 ± 0.6 |
| C=C1N[C@@H](Cl)[C@@]1(C)Cl.O | 19.1 ± 0.6 | 61.2 ± 0.7 |
| CC1=N[C@@H](Cl)[C@@]1(C)Cl.O | 14.1 ± 0.6 | 62.2 ± 0.7 |
| C=C1[C@H](Cl)N[C@@]1(C)O.Cl | 19.8 ± 0.6 | 66.4 ± 0.6 |


Start: C1=CNOC1.CN/C=C/S

| product | reaction energy (kcal/mol) | barrier (kcal/mol) |
|---|---|---|
| CN[C@@H](C=S)[C@@H]1CNOC1 | -18.5 ± 0.7 | 25.6 ± 0.7 |
| C/N=C/[C@@H](S)[C@@H]1CCON1 | -30.9 ± 0.7 | 25.7 ± 0.7 |
| CNC[C@@H](S)[C@H]1C=NOC1 | -34.9 ± 0.7 | 33.6 ± 0.7 |
| C/N=C\[C@@H](S)[C@@H]1CNOC1 | -23.5 ± 0.7 | 39.0 ± 0.7 |